Computed reactions, easiest found (electronic energies, gas phase; relative to separate molecules; products apart, ions in contact; closed-shell steps only; machine-learned potential)

From C1=C2CC2PN1.SC1=C2SC12
* SC1=CS[C@@H]1P1NC=C2C[C@@H]21, barrier -1.5 ± 0.8 kcal/mol, ΔE -87.4 ± 0.8 kcal/mol


From N=C(N)CN.N=C/C=C(/S)Cl
* N=C/C=C(/[S-])Cl.NCC(N)=[NH2+], barrier -4.8 ± 0.8 kcal/mol, ΔE -13.0 ± 0.8 kcal/mol
* NC[C@@]1(N)NC=C[C@](S)(Cl)N1, barrier 20.8 ± 0.8 kcal/mol, ΔE -24.7 ± 0.8 kcal/mol
* NCC(N)(N)NC=C=C(S)Cl, barrier 34.9 ± 0.8 kcal/mol, ΔE 8.9 ± 0.8 kcal/mol


From C[C@@H]1[C@H](N)C(=N)[C@H]1S
* C=CC(S)/C(N)=C/N, barrier 46.1 ± 0.6 kcal/mol, ΔE 0.1 ± 0.6 kcal/mol
* CCC(N)C(=N)C=S, barrier 68.8 ± 0.6 kcal/mol, ΔE -4.4 ± 0.6 kcal/mol
* C[C@@H](CS)[C@H](N)C#N, barrier 82.2 ± 0.6 kcal/mol, ΔE -18.9 ± 0.6 kcal/mol
* C[C@@H]1C(N)=C(N)[C@H]1S, barrier 87.5 ± 0.6 kcal/mol, ΔE -0.5 ± 0.6 kcal/mol


From C=C(O)[C@@]1(C)C[C@H]1O
* C/C(O)=C(/C)CC=O, barrier 21.3 ± 0.3 kcal/mol, ΔE -17.2 ± 0.3 kcal/mol
* C=C(O)C(C)(C)C=O, barrier 65.7 ± 0.3 kcal/mol, ΔE -17.4 ± 0.3 kcal/mol
* C=C(O)C(C)CC=O, barrier 73.3 ± 0.4 kcal/mol, ΔE -16.5 ± 0.3 kcal/mol
* C#C[C@@]1(C)C[C@H]1O.O, barrier 80.2 ± 0.4 kcal/mol, ΔE 29.8 ± 0.3 kcal/mol
* C=C(O)C1(C)C=C1.O, barrier 80.6 ± 0.3 kcal/mol, ΔE 38.0 ± 0.3 kcal/mol


From CC=C=C(N)S.CCC1NC1=S
* C/C=C(/S[C@@H]1N[C@@H]1CC)C(N)=S, barrier 14.0 ± 0.8 kcal/mol, ΔE -52.7 ± 0.9 kcal/mol
* CC=C=C(N)SC(=S)C(N)CC, barrier 23.2 ± 0.8 kcal/mol, ΔE -42.8 ± 0.8 kcal/mol
* CC#C[C@@](N)(S)S[C@H]1N[C@@H]1CC, barrier 26.3 ± 0.8 kcal/mol, ΔE -18.7 ± 0.8 kcal/mol


From CC1C(Br)=N[O+]1[B-]1(C)C/C1=C\Br
* CC1[O+]2N3[B-]2(C)C/C(=C\Br)C13Br, barrier 21.9 ± 0.9 kcal/mol, ΔE -56.0 ± 0.8 kcal/mol


From COCOC(C)(C)OCOC
* C=C(C)OCOC.COCO, barrier 65.0 ± 0.4 kcal/mol, ΔE 16.4 ± 0.4 kcal/mol
* C=O.COCOC(C)(C)OC, barrier 81.8 ± 0.4 kcal/mol, ΔE 13.9 ± 0.4 kcal/mol
* COC=O.COCOC(C)C, barrier 93.4 ± 2.1 kcal/mol, ΔE -5.3 ± 0.4 kcal/mol
* CCC(C)(OCO)OCOC, barrier 107.2 ± 0.5 kcal/mol, ΔE -11.3 ± 0.4 kcal/mol


From N=CC#CCS.NC12O[S+]1[C-]2Cl
* N[C@@]12NC=C=C(CS)[C@]1(Cl)SO2, barrier 31.0 ± 0.8 kcal/mol, ΔE -21.3 ± 0.8 kcal/mol
* NC(C#CCS)NC12O[S+]1[C-]2Cl, barrier 32.9 ± 2.2 kcal/mol, ΔE -14.7 ± 0.8 kcal/mol
* N=C=C=C(CS)[C@@]1(Cl)SO[C@@H]1N, barrier 38.0 ± 0.8 kcal/mol, ΔE -23.9 ± 0.8 kcal/mol
* NC=C=C(CS)NC12O[S+]1[C-]2Cl, barrier 43.4 ± 0.8 kcal/mol, ΔE -21.2 ± 0.8 kcal/mol


From C=C(O)CN=C=CS
* C=C(O)CC(S)C#N, barrier 24.5 ± 0.6 kcal/mol, ΔE -29.8 ± 0.6 kcal/mol
* C=C1CN=C(CS)O1, barrier 40.2 ± 0.6 kcal/mol, ΔE -30.4 ± 0.6 kcal/mol
* C=C1CN=C([CH-][SH2+])O1, barrier 42.4 ± 0.6 kcal/mol, ΔE 18.3 ± 0.6 kcal/mol
* C=C(O)C/N=C/C=S, barrier 55.4 ± 2.1 kcal/mol, ΔE -10.9 ± 0.6 kcal/mol
* OC1CN=C(C=S)C1, barrier 59.0 ± 2.1 kcal/mol, ΔE -28.6 ± 0.6 kcal/mol


From C=N[C@@H](C#N)[C@](C)(S)NS
* C=N[C@@H](C#N)[C@](C)(S)[NH2+][S-], barrier 35.0 ± 0.7 kcal/mol, ΔE 8.1 ± 0.7 kcal/mol
* C/C(S)=N/S.C/N=C\C#N, barrier 51.2 ± 0.7 kcal/mol, ΔE 11.9 ± 0.7 kcal/mol
* C/N=C\C#N.C=C(S)NS, barrier 56.4 ± 0.7 kcal/mol, ΔE 23.8 ± 0.7 kcal/mol
* C=N[C@H]1C(=N)SN[C@@]1(C)S, barrier 65.5 ± 0.7 kcal/mol, ΔE -6.5 ± 0.7 kcal/mol


From CC1=N[C]OC1.S[C@@]12CC[C@@H]1O2
* CC1=N[C@@]2(OC1)O[C@]1(S)CC[C@H]21, barrier 24.1 ± 0.8 kcal/mol, ΔE -80.2 ± 0.9 kcal/mol
* C[C@]12CO[C]N1[C@H]1CC[C@@]1(S)O2, barrier 39.8 ± 0.8 kcal/mol, ΔE -60.2 ± 0.9 kcal/mol


From CSC[C@@]1(C)[C@@H](F)N1O
* CSCC(C)=[N+]=CF.[OH-], barrier 40.8 ± 0.7 kcal/mol, ΔE 33.2 ± 0.6 kcal/mol
* CSCC(C)(F)/C=N/O, barrier 45.9 ± 2.1 kcal/mol, ΔE -20.0 ± 0.6 kcal/mol
* CS/C=C(/C)C(F)NO, barrier 52.7 ± 0.6 kcal/mol, ΔE -12.2 ± 0.7 kcal/mol